Calculated reaction energies (gas phase, no zero-point energy; products apart; closed-shell steps only)

C/[N:1]=[CH:2]/C(F)(F)[CH3:3]>>C[NH:1][CH:2]1C(F)(F)[CH2:3]1
broken C3–H4; formed N1–H4, C2–C3
ΔE 25.2 ± 0.5 kcal/mol

C/N=C/[C:1](F)([CH3:2])[F:3]>>C/N=C/[C:1](F)=[CH2:2].[FH:3]
broken C1–F3, C2–H4; formed F3–H4
ΔE 22.1 ± 0.5 kcal/mol

C/N=[CH:1]/[C:2](C)(F)[F:3]>>CN=[C:1]=[C:2](C)F.[FH:3]
broken C1–H4, C2–F3; formed F3–H4
ΔE 36.6 ± 0.5 kcal/mol

C[C:2](F)(/C=N/[CH3:1])[F:3]>>C/[C:2](F)=C\N=[CH2:1].[FH:3]
broken C1–H4, C2–F3; formed F3–H4
ΔE 19.6 ± 0.5 kcal/mol

CC/[CH:1]=C/N[OH:2]>>CC[CH2:1]/C=[NH+]\[O-:2]
broken O2–H3; formed C1–H3
ΔE -3.6 ± 0.4 kcal/mol

CC/[CH:1]=[CH:2]/[NH:3][OH:4]>>CC[C@H:1]1[C@H:2]([OH:4])[NH:3]1
broken N3–O4; formed C1–N3, C2–O4
ΔE -24.5 ± 0.4 kcal/mol

CC/[CH:1]=C/[NH:2]O>>CC[CH2:1]/C=[N:2]/O
broken N2–H3; formed C1–H3
ΔE -13.3 ± 0.4 kcal/mol

CC/[CH:1]=[CH:2]/N[OH:3]>>CC[CH2:1][CH:2]1N[O:3]1
broken O3–H4; formed C1–H4, C2–O3
ΔE 4.8 ± 0.4 kcal/mol

C/[CH:1]=[N:2]/c1cocc1[OH:3]>>C[CH:1]1[NH:2]c2cocc2[O:3]1
broken O3–H4; formed C1–O3, N2–H4
ΔE 5.7 ± 0.6 kcal/mol

C/C=N/c1co[cH:1]c1[OH:2]>>C/C=N/C1=CO[CH2:1]C1=[O:2]
broken O2–H3; formed C1–H3
ΔE -5.6 ± 0.6 kcal/mol

O[c:2]1cocc1/N=C/[CH3:1]>>O[CH:2]1C=[O+][CH-]/C1=N/C=[CH2:1]
broken C1–H3; formed C2–H3
ΔE 56.3 ± 2.1 kcal/mol